Easiest reactions found, calculated (gas phase, no zero-point energy; closed-shell steps only; from a machine-learned potential, ±0.6 kcal/mol)

Start: OC1=C([SiH3])CPNN1

| product | barrier (kcal/mol) | reaction energy (kcal/mol) | kind |
|---|---|---|---|
| [O-]C1=C([SiH3])CPN[NH2+]1 | 41 | +23 | [1,3] hydrogen shift |
| OC1=C([SiH3])C[P-]N[NH2+]1 | 57 | +54 | hydrogen shift |
| OC1=[NH+]N[P-]CC1[SiH3] | 62 | +39 | hydrogen shift |

Start: CC1([SiH3])CC=NBC1=O

| product | barrier (kcal/mol) | reaction energy (kcal/mol) | kind |
|---|---|---|---|
| CC1([SiH3])CC=N[BH-]1C#[O+] | 17 | -5 | [1,2] shift of a group |
| CC12CCN(BC1=O)[SiH2]2 | 46 | -9 |  |
| C[C@@]1([SiH3])C=CN2B[C@]21O | 54 | +26 |  |